[1,5] hydrogen shift, calculated barrier and reaction energy (gas phase, electronic energies; closed-shell steps only; machine-learned potential)

(barrier, reaction energy; kcal/mol)
- CC(C)=C1C=NCN1 → CC(C)c1cnc[nH]1: 71.8 ± 0.6, -21.7 ± 0.6
- C=C(C#CCBr)CF → CC(=C=C=CBr)CF: 69.9 ± 0.6, 7.9 ± 0.6
- C=C(O)/N=N\CC → C/C=N/N=C(\C)O: 26.9 ± 0.6, -31.7 ± 0.5
- C/C(=C(/O)C(=O)O)C(C)F → C/C(F)=C(/C)C(O)=C(O)O: 97.4 ± 0.7, 26.5 ± 0.7
- C#CC(=C=CC)[SiH](C)C → C=C=C(C#CC)[SiH](C)C: 66.7 ± 0.6, -3.0 ± 0.6
- C=C(C)/C(F)=C(/C)NC=O → CC(C)=C(F)/C(C)=N/C=O: 32.1 ± 0.7, 3.3 ± 0.7
- CNCC(=C=O)C(C)OC → C=[NH+]C/C(=C/[O-])C(C)OC: 45.2 ± 0.7, 32.0 ± 0.7
- CC(=O)/[NH+]=C(\C)C(F)(F)F → C=C(/[NH+]=C(/C)O)C(F)(F)F: 23.9 ± 0.7, -5.6 ± 0.7
- C=C(CNO)C(=O)CN → C/C(C[NH+]=O)=C(/[O-])CN: 41.7 ± 0.7, 34.0 ± 2.1
- C=C(C#CNC)NC → CN=C=C=C(C)NC: 54.2 ± 0.6, -7.6 ± 0.6
- C=C(O)C(O)=C(C)C → C=C(C)/C(O)=C(\C)O: 37.4 ± 0.4, -0.9 ± 0.3
- C=C=N/C(N)=N/C(=C)CC → C=C=NC(=N)/N=C(\C)CC: 30.6 ± 0.7, -0.1 ± 0.7
- C/C(N)=C/C#CO → CC(=N)C=C=CO: 40.0 ± 0.5, -5.9 ± 0.5
- CC#C/C(NCO)=C(\O)Br → CC=C=C(NCO)C(=O)Br: 35.9 ± 0.7, -14.3 ± 0.7
- C/C=C1/N/C1=C(/N)O → CCC1=C(C(=N)O)N1: 40.4 ± 0.6, 2.7 ± 0.6